Computed reactions and their energies (gas phase, no zero-point energy; products apart; machine-learned potential, ±2 kJ/mol)

O=[C:1]1C[C:2](F)([Cl:3])[O:4]1 → O=[C:1](C[C:2](F)=[O:4])[Cl:3] (rearrangement): broken C1–O4, C2–Cl3; formed C1–Cl3; energy change -64 kJ/mol

O=[C:1]1[CH2:2][C:3](F)(Cl)[O:4]1 → F[C:3](Cl)=[CH2:2].O=[C:1]=[O:4] (retro-[2+2] cycloaddition): broken C1–C2, C3–O4; energy change -32 kJ/mol

FC1(Cl)OC(=[O:1])[CH2:2]1 → FC1(Cl)OC([OH:1])=[CH:2]1 ([1,3] hydrogen shift): broken C2–H3; formed O1–H3; energy change 134 kJ/mol